Lowest calculated barriers found (electronic energies, gas phase; reactants and products apart; from a machine-learned potential)

# C1=CC2CC=CC2=C1
→ C1=CC2=C(C1)CC=C2: Ea = 28 ± 1 kcal/mol   energy change -3 ± 1 kcal/mol
→ C1=CC2=CC(C=C2)C1: Ea = 71 ± 1 kcal/mol   energy change 53 ± 1 kcal/mol
→ C1=CC2C=CCC2=C1: Ea = 72 ± 1 kcal/mol   energy change 4 ± 1 kcal/mol


# CC(=O)C(N)C(C)(C)N
→ C/C(O)=C/N.CC(C)=N: Ea = 34 ± 1 kcal/mol   energy change 23 ± 1 kcal/mol
→ C=C(O)C(N)C(C)(C)N: Ea = 68 ± 1 kcal/mol   energy change 11 ± 1 kcal/mol
→ CC(C)(N)[C@H]1O[C@@]1(C)N: Ea = 76 ± 1 kcal/mol   energy change 18 ± 1 kcal/mol
→ C=C(C)C(N)C(C)=O.N: Ea = 78 ± 1 kcal/mol   energy change 17 ± 1 kcal/mol


# C/C(F)=C/C(C)CS
→ C/C=C/C(C)F.C=S: Ea = 47 ± 1 kcal/mol   energy change 29 ± 1 kcal/mol
→ C/C=C\C(C)F.C=S: Ea = 49 ± 1 kcal/mol   energy change 31 ± 1 kcal/mol
→ C[C@H](F)[C@@H]1SC[C@H]1C: Ea = 55 ± 2 kcal/mol   energy change -3 ± 1 kcal/mol
→ C[C@H]1CS[C@](C)(F)C1: Ea = 57 ± 2 kcal/mol   energy change -20 ± 1 kcal/mol
→ C=C=CC(C)CS.F: Ea = 73 ± 1 kcal/mol   energy change 28 ± 1 kcal/mol
→ C=C(C)/C=C(/C)F.S: Ea = 74 ± 1 kcal/mol   energy change 17 ± 1 kcal/mol
→ C=S.CC/C=C(/C)F: Ea = 81 ± 1 kcal/mol   energy change 28 ± 1 kcal/mol
→ CCC(S)/C=C(/C)F: Ea = 92 ± 1 kcal/mol   energy change 0 ± 1 kcal/mol


# N=C1CCC1N.O=C=CC(O)F
→ N[C@H]1CC/C1=[NH+]/C([O-])=C/[C@@H](O)F: Ea = 0 ± 1 kcal/mol   energy change -9 ± 1 kcal/mol
→ N=C1CCC(=O)[C@H]([C@H](O)F)[C@H]1N: Ea = 37 ± 1 kcal/mol   energy change -56 ± 1 kcal/mol
→ N[C@H]1CC=C1N[C@H](C=O)[C@@H](O)F: Ea = 64 ± 1 kcal/mol   energy change -14 ± 1 kcal/mol


# CC[C@]1(S)N[C@]1(N)OC
→ CCC(=S)C(N)(N)OC: Ea = 29 ± 1 kcal/mol   energy change -14 ± 1 kcal/mol
→ CCC1(S)N=C1OC.N: Ea = 55 ± 1 kcal/mol   energy change 21 ± 1 kcal/mol
→ C/C=C(\S)C(N)(N)OC: Ea = 57 ± 1 kcal/mol   energy change -15 ± 1 kcal/mol
→ CCC1(S)NC1=N.CO: Ea = 59 ± 1 kcal/mol   energy change 25 ± 1 kcal/mol
→ CCC1(S)N=C1N.CO: Ea = 60 ± 1 kcal/mol   energy change 19 ± 1 kcal/mol


# C=C=CC(=C)C(=O)Cl
→ C=C1C=C(C(=O)Cl)C1: Ea = 35 ± 1 kcal/mol   energy change -6 ± 1 kcal/mol
→ C#C/C=C(\C)C(=O)Cl: Ea = 49 ± 1 kcal/mol   energy change -2 ± 1 kcal/mol
→ C=C=CC(=C)Cl.[C-]#[O+]: Ea = 67 ± 1 kcal/mol   energy change 11 ± 1 kcal/mol
→ O=C(Cl)C1=CC=CC1: Ea = 69 ± 1 kcal/mol   energy change -36 ± 1 kcal/mol
→ C#CCOC(Cl)=C=C: Ea = 72 ± 1 kcal/mol   energy change 52 ± 1 kcal/mol
→ C#CC.C#CC(=O)Cl: Ea = 75 ± 1 kcal/mol   energy change 46 ± 1 kcal/mol